Calculated barriers (gas phase, electronic energies; relative to separate molecules; closed-shell steps only)

# N=CCSCO.[O-]/C(Br)=C1/C2O[S+]12
  [O-][C@@](Br)(/[NH+]=C\CSCO)[C-]1[C@H]2O[S+]12   activation energy 57 ± 4 kJ/mol  (addition)


# C[C@@H](ON)[C@](S)(Cl)CN
  CC(ON)/C(S)=C/N.Cl   activation energy 154 ± 3 kJ/mol  (loss of hydrogen chloride)
  CC(ON)/C(Cl)=C/N.S   activation energy 291 ± 3 kJ/mol  (loss of hydrogen sulfide)


# C=C(C)C(=C=S)C1(C)NO1
  CC(=O)NCC(C)=C=C=S   activation energy 139 ± 3 kJ/mol
  C=C(C)[C@@]12N[C@]1(C)OC2=S   activation energy 153 ± 10 kJ/mol
  CC(=N)OCC(C)=C=C=S   activation energy 175 ± 9 kJ/mol
  C=C(C)C#CSNC(C)=O   activation energy 185 ± 3 kJ/mol
  C=C(C)C(=C=S)C(=C)NO   activation energy 279 ± 3 kJ/mol


# S=C1CC2SCN2N=C1Cl
  S=C1CC=[N+](C[S-])N=C1Cl   activation energy 128 ± 9 kJ/mol  (ring opening)
  C=[N+]1N=C(Cl)C(=S)CC1[S-]   activation energy 135 ± 4 kJ/mol  (ring opening)
  Cl[C@@]12[N-][N+]3=C(C[C@@H]1S2)SC3   activation energy 222 ± 3 kJ/mol
  C=N/N=C(/Cl)C(=S)CC=S   activation energy 241 ± 9 kJ/mol


# O=C=C1[C@@H]2NCC[C@@]1(Br)SN2
  NCCC1(Br)SN=CC1=C=O   activation energy 200 ± 3 kJ/mol
  NSC1(Br)CCN=CC1=C=O   activation energy 210 ± 3 kJ/mol
  N=CCC1(Br)SNC=C1C=O   activation energy 239 ± 3 kJ/mol
  CCN/C=N/SC(Br)=C=C=O   activation energy 388 ± 9 kJ/mol


# CCOC(C)(O)C#CCCF
  CC(=O)C#CCCF.CCO   activation energy 181 ± 3 kJ/mol  (loss of ethanol)
  CC(O)=C=CCCF.CC=O   activation energy 196 ± 3 kJ/mol  (loss of acetaldehyde)
  C#CCCF.CCOC(C)=O   activation energy 257 ± 3 kJ/mol
  C=C(O)C#CCCF.CCO   activation energy 287 ± 3 kJ/mol  (loss of ethanol)
  CC(O)=C=C=CCF.CCO   activation energy 297 ± 3 kJ/mol  (loss of ethanol)
  C=C(C#CCCF)OCC.O   activation energy 318 ± 3 kJ/mol  (loss of water)


# CC12N=C(O)N(CC1=C=O)N2
  C=C=C=O.Cc1nc(O)n[nH]1   activation energy 102 ± 3 kJ/mol  (retro-[4+2] cycloaddition)
  CC1(N=C=O)NNCC1=C=O   activation energy 182 ± 3 kJ/mol
  CC12NC(=O)N(CC1=C=O)N2   activation energy 190 ± 3 kJ/mol  ([1,3] hydrogen shift)
  C[C@@]12NN3C[C@]1(C=O)N2C3=O   activation energy 323 ± 4 kJ/mol


# C/N=C(/C)C(C)NC(C)C
  C.C=N/C(C)=C\NC(C)C   activation energy 333 ± 3 kJ/mol  (loss of methane)